Isomers by computed energy, kJ/mol (electronic energies, gas phase; best shapes found; from a machine-learned potential, ±2 kJ/mol)

isomer,energy
CC/C=C/C=C(/C)N,0
CC/C=C\C=C(/C)N,7
CC[C@@H]1C=C[C@]1(C)N,69
CC[C@@H]1C[C@@H]2N[C@]12C,100